Computed reactions and their energies (gas phase, no zero-point energy; reactants and products apart; closed-shell steps only; from a machine-learned potential)

CB1C(=S)C1C.CC1=C(C=O)OO1
* C=C1OO[C@@]1(C=O)S[C@@H]1B(C)[C@@H]1C, ΔE -111 ± 4 kJ/mol  (addition)

CCSC(F)(OC)N(C)[SiH3]
* CCS/C(=N\C)OC.F[SiH3], ΔE -55 ± 3 kJ/mol
* CC[N+](C)([SiH3])C(F)([S-])OC, ΔE 102 ± 3 kJ/mol  ([1,3] shift of a group)
* CCF.COC(=S)N(C)[SiH3], ΔE 9 ± 3 kJ/mol
* CCS/C(=N/[SiH3])OC.CF, ΔE 62 ± 3 kJ/mol  (loss of fluoromethane)
* CCC(F)(OC)SN(C)[SiH3], ΔE 36 ± 3 kJ/mol
* CCCSC(O)(F)N(C)[SiH3], ΔE -33 ± 3 kJ/mol

CB[C@@]1(C)N(C)C[C@@]1(C)F
* C[BH-]1C(C)=[N+](C)CC1(C)F, ΔE -96 ± 3 kJ/mol  ([1,2] shift of a group)

CC(O)C(=O)C(=S)Br
* C[C@@H](O)[C@]1(Br)SC1=O, ΔE 7 ± 2 kJ/mol
* C[C@@H]1O[C@](S)(Br)C1=O, ΔE 35 ± 2 kJ/mol
* C=CO.O=C=C(S)Br, ΔE 169 ± 2 kJ/mol
* C[C@@H]1O[C@]1(O)C(=S)Br, ΔE 73 ± 2 kJ/mol
* CC=O.S=CBr.[C-]#[O+], ΔE 76 ± 2 kJ/mol
* C/C(O)=C(\O)C(=S)Br, ΔE -32 ± 2 kJ/mol  ([1,3] hydrogen shift)
* C=CC(=O)C(=S)Br.O, ΔE 59 ± 2 kJ/mol  (loss of water)
* C.O=CC(=O)C(=S)Br, ΔE 83 ± 2 kJ/mol  (loss of methane)

C=C(CO/C=C/F)c1cccs1
* C=C(CC(F)C=O)c1cccs1, ΔE -93 ± 4 kJ/mol  ([3,3] sigmatropic shift)
* C=C1CO[C@@H]2[C@H]3C=C[C@]1(S3)[C@H]2F, ΔE 308 ± 4 kJ/mol

C/N=C/CO.CC(Br)C1=CC1
* C=N[C@@H](CO)[C@@H]1C[C@H]1[C@@H](C)Br, ΔE -197 ± 3 kJ/mol  (addition)
* CC(Br)C1(N(C)CCO)C=C1, ΔE -55 ± 3 kJ/mol  (addition)

C=C1CCC1(C)Br
* Br.C=C1CCC1=C, ΔE 96 ± 2 kJ/mol  (loss of hydrogen bromide)

OC1=NC(S)/C1=C\Cl
* N=C(O)/C(C=S)=C/Cl, ΔE -54 ± 2 kJ/mol

COC1=CCC=C1
* COC1=CC=CC1, ΔE 2 ± 1 kJ/mol  ([1,5] hydrogen shift)
* C=[O+][C-]1C=CCC1, ΔE 201 ± 8 kJ/mol  ([1,4] hydrogen shift)

CCN(C)C1(Br)C=C(C)NO1
* C=NCC.CC1C=C(Br)ON1, ΔE 121 ± 3 kJ/mol
* C=C.CNC1(Br)C=C(C)NO1, ΔE 87 ± 3 kJ/mol  (loss of ethylene)

CCC1(C=O)COCO1
* CC/C(=C/O)COC=O, ΔE -39 ± 2 kJ/mol
* CCC1(COC=O)CO1, ΔE 12 ± 2 kJ/mol
* C/C=C(\C=O)COCO, ΔE 26 ± 2 kJ/mol
* CC/C(C=O)=C/OCO, ΔE 22 ± 2 kJ/mol
* CCC(=C=O)COCO, ΔE 38 ± 2 kJ/mol

C#CC1SC(=O)CCC1=O
* O=C1C=C=COC(=S)CC1, ΔE 95 ± 3 kJ/mol  ([3,3] sigmatropic shift)
* O=C1CCc2occc2S1, ΔE -135 ± 3 kJ/mol
* O=C1CCC2OC=C=C2S1, ΔE 129 ± 3 kJ/mol
* C=C=CSC(=O)CC=C=O, ΔE 81 ± 3 kJ/mol
* C#CC(=S)C(=O)CCC=O, ΔE 99 ± 3 kJ/mol
* O=C1CCC(=S)OC2=CC12, ΔE 159 ± 3 kJ/mol